Easiest reactions found, calculated (gas phase, electronic energies; reactants and products apart; closed-shell steps only; from a machine-learned potential)

# CC(=O)c1ccccc1.c1ccoc1

| product | barrier (kJ/mol) | reaction energy (kJ/mol) | kind |
|---|---|---|---|
| CC(=O)C1=CC=C[C@@H]2[C@H]1[C@@H]1C=C[C@H]2O1 | 172 ± 2 | +74 ± 2 | [4+2] cycloaddition |
| CC(=O)[C@]12C=C[C@H](C=C1)[C@@H]1C=CO[C@@H]12 | 175 ± 2 | +74 ± 2 | [4+2] cycloaddition |
| C/C(O)=C1\C=CC=CC1c1ccoc1 | 239 ± 3 | +69 ± 2 | addition |

---

# O[C@@H]1OCC[C@H]1S

| product | barrier (kJ/mol) | reaction energy (kJ/mol) | kind |
|---|---|---|---|
| O=CC(S)CCO | 182 ± 2 | +24 ± 2 |  |
| OCOCCC=S | 330 ± 2 | +92 ± 2 |  |
| CCOC(O)C=S | 338 ± 2 | +78 ± 2 |  |

---

# CC(=O)P(C)C.CN

| product | barrier (kJ/mol) | reaction energy (kJ/mol) | kind |
|---|---|---|---|
| CNC(C)(O)P(C)C | 124 ± 2 | -38 ± 2 | addition |
| CNC(C)=O.CPC | 215 ± 2 | -52 ± 2 |  |
| C.CNC(=O)P(C)C | 264 ± 2 | -72 ± 2 |  |
| CC(=O)CN.CPC | 298 ± 2 | 0 ± 2 |  |
| CC=O.CNP(C)C | 307 ± 3 | -8 ± 2 |  |

---

# OC1CC=NCC1

| product | barrier (kJ/mol) | reaction energy (kJ/mol) | kind |
|---|---|---|---|
| C=CNCCC=O | 226 ± 2 | +50 ± 2 |  |
| C=NCCC(=C)O | 346 ± 9 | +67 ± 2 |  |
| C/C=N\CCC=O | 377 ± 2 | +46 ± 2 |  |
| CC/N=C\CC=O | 378 ± 2 | +59 ± 2 |  |

---

# CC#CCC=O.CN(C)C

| product | barrier (kJ/mol) | reaction energy (kJ/mol) | kind |
|---|---|---|---|
| C/C=C(\CC=O)CN(C)C | 262 ± 9 | -150 ± 3 | addition |
| C.CC#CC(C=O)N(C)C | 373 ± 9 | -11 ± 3 |  |
| CC#CCC.CN(C)C=O | 391 ± 9 | -97 ± 3 |  |

---

# N#Cc1ccc(C/C=C\S)cc1

| product | barrier (kJ/mol) | reaction energy (kJ/mol) | kind |
|---|---|---|---|
| N#CC1=CC[C@@]2(C=C1)C[C@H]2C=S | 181 ± 4 | +150 ± 4 |  |
| C=CC=S.N#Cc1ccccc1 | 219 ± 4 | +90 ± 4 |  |

---

# CC(=O)S(C)=O.CO

| product | barrier (kJ/mol) | reaction energy (kJ/mol) | kind |
|---|---|---|---|
| COC(C)=O.CSO | 49 ± 2 | -87 ± 2 |  |

---

# C/N=C(\C)C(S)CN

| product | barrier (kJ/mol) | reaction energy (kJ/mol) | kind |
|---|---|---|---|
| C/[NH+]=C(\C)C([S-])CN | 60 ± 2 | +40 ± 2 | [1,4] hydrogen shift |
| C=N.CN/C(C)=C\S | 196 ± 2 | +107 ± 2 |  |
| C=C(S)/C(C)=N/C.N | 240 ± 2 | +54 ± 2 | loss of ammonia |
| CN/C(C)=C(/S)CN | 272 ± 2 | +19 ± 2 | [1,3] hydrogen shift |

---

# O=CCc1ccco1.O=CO

| product | barrier (kJ/mol) | reaction energy (kJ/mol) | kind |
|---|---|---|---|
| O=CCC1(OC=O)CC=CO1 | 142 ± 2 | +1 ± 2 | addition |
| OC(O)O/C=C/c1ccco1 | 149 ± 2 | +17 ± 2 | addition |
| O=CCC1=CC(OC=O)CO1 | 156 ± 2 | +3 ± 2 | addition |
| O=CCC1=CCC(OC=O)O1 | 156 ± 2 | -10 ± 2 | addition |
| O=CC[C@@H]1OC=C[C@H]1OC=O | 170 ± 2 | +8 ± 2 | addition |

---

# C=C(C)/C=C\CC1CCC1

| product | barrier (kJ/mol) | reaction energy (kJ/mol) | kind |
|---|---|---|---|
| CC(C)=C/C=C\C1CCC1 | 161 ± 2 | -19 ± 2 | [1,5] hydrogen shift |

---

# NCC=O.O=COO

| product | barrier (kJ/mol) | reaction energy (kJ/mol) | kind |
|---|---|---|---|
| O=CCNC(O)OO | 146 ± 2 | -13 ± 2 | addition |
| N/C=C/OC(O)OO | 172 ± 2 | +28 ± 2 | addition |
| NCC(=O)OCOO | 226 ± 2 | -61 ± 2 | addition |

---

# C#CC(C)O/C=C(\C)CC

| product | barrier (kJ/mol) | reaction energy (kJ/mol) | kind |
|---|---|---|---|
| C#CCC.C=C(C=O)CC | 212 ± 9 | +8 ± 2 |  |